Substituent effects on [R]CC(=O)C=C with hydrogen chloride (addition), computed (electronic energies, gas phase; relative to separate molecules; lowest routes found; from a machine-learned potential, ±0.6 kcal/mol)

R = trifluoromethyl: C=CC(=O)CC(F)(F)F.Cl → C=CC(O)(Cl)CC(F)(F)F

barrier relative to R = H, reaction energy (kcal/mol)
bromo: -0.6, -7.3
H: 0.0, -6.5
chloromethyl: 0.7, -6.9
carboxymethyl: 1.6, -4.9
cyanomethyl: 2.0, -6.0
difluoromethyl: 2.3, -5.2
hydroxy: 4.0, -8.3
hydroxymethyl: 4.1, -5.0
trifluoromethyl: 6.6, -5.6
(R = H: 22.9 kcal/mol)